Loss of acetone, calculated (gas phase, no zero-point energy; products apart; machine-learned potential, ±0.7 kcal/mol)

(barrier, reaction energy; kcal/mol)
C=C(C)OC(C)(N)CC → C/C=C(/C)N.CC(C)=O: 36.0, +2.4
CC([SiH3])C#COC(C)(C)O → CC(C)=O.CC([SiH3])C=C=O: 20.4, -16.3
CC([SiH3])C#COC(C)(C)O → CC(C)=O.CC([SiH3])C#CO: 39.7, +12.4
C=C(C)OC(C)(N)CC → CC(C)=O.CCC(C)=N: 28.6, -0.7